[1,4] hydrogen shift: 6 computed examples (gas phase, electronic energies; closed-shell steps only; machine-learned potential)

reaction energy in kcal/mol
CC(Br)C(=S)C#CNS → CC(Br)C(=S)C=C=[NH+][S-]: 8.2 ± 0.7
FCOC#CCl → F/C=[O+]\[C-]=C\Cl: 33.0 ± 0.4
C=C/C(=C/N)OC → C/C=C(\[C]N)OC: 28.2 ± 0.5
CC1(N=O)SCC1(F)F → CC1(N[O-])[S+]=CC1(F)F: 33.6 ± 2.1
C#CN(O)CO/N=C/C → C=C=[N+]([O-])CO/N=C/C: 4.8 ± 0.7
C/[NH+]=C(\C)[B-](C)=O → C/N=C(\C)B(C)O: -16.7 ± 0.5